Calculated reaction energies (gas phase, electronic energies; reactants and products apart; closed-shell steps only)

reactant: C=C(N)BC.ClC1C=CCN1
product: C=C(N)B(C)[C@@H]1CCN[C@H]1Cl
reaction energy: -133 ± 3 kJ/mol

---

reactant: CN=C=CBr
product: CN1C=C1Br
reaction energy: +207 ± 2 kJ/mol

reactant: CN=C=CBr
product: C=N[C]CBr
reaction energy: +60 ± 2 kJ/mol

reactant: CN=C=CBr
product: Br.C#CN=C
reaction energy: +114 ± 2 kJ/mol

reactant: CN=C=CBr
product: C#CN(C)Br
reaction energy: +142 ± 2 kJ/mol

reactant: CN=C=CBr
product: C=N/C=C\Br
reaction energy: -34 ± 1 kJ/mol

reactant: CN=C=CBr
product: C=NC#CBr.[H][H]
reaction energy: +212 ± 1 kJ/mol

reactant: CN=C=CBr
product: CNC#CBr
reaction energy: +76 ± 1 kJ/mol

---

reactant: N#CC1(CO)OC1=N
product: N#CC(=O)CO.[C-]#[NH+]
reaction energy: +13 ± 2 kJ/mol

reactant: N#CC1(CO)OC1=N
product: N#CC(C=O)C(N)=O
reaction energy: -209 ± 2 kJ/mol

reactant: N#CC1(CO)OC1=N
product: N#C/C(=C\O)C(=N)O
reaction energy: -173 ± 2 kJ/mol

reactant: N#CC1(CO)OC1=N
product: C=O.N=C=C1OC1=N
reaction energy: +250 ± 2 kJ/mol

---

reactant: C=C(CC=O)NS
product: C=C1CC(O)SN1
reaction energy: -26 ± 2 kJ/mol

reactant: C=C(CC=O)NS
product: OC1CC(=NS)C1
reaction energy: +32 ± 2 kJ/mol

reactant: C=C(CC=O)NS
product: C/C(CC=O)=N/S
reaction energy: -25 ± 2 kJ/mol

reactant: C=C(CC=O)NS
product: N=C1COC(S)C1
reaction energy: -51 ± 2 kJ/mol

reactant: C=C(CC=O)NS
product: C=C(/C=C/O)NS
reaction energy: +30 ± 2 kJ/mol

---

reactant: CC[C@@](C)(OC)[C@H](C)F
product: C=CC(C)(CC)OC.F
reaction energy: +66 ± 3 kJ/mol

reactant: CC[C@@](C)(OC)[C@H](C)F
product: C=C(CC)C(C)F.CO
reaction energy: +73 ± 3 kJ/mol

reactant: CC[C@@](C)(OC)[C@H](C)F
product: C=C(OC)C(C)F.CC
reaction energy: +81 ± 3 kJ/mol

---

reactant: C#C/C(S)=C\N
product: C=C=C(S)C=N
reaction energy: +7 ± 2 kJ/mol

reactant: C#C/C(S)=C\N
product: C=C=C1SC1N
reaction energy: +40 ± 2 kJ/mol

reactant: C#C/C(S)=C\N
product: C#CC(=S)CN
reaction energy: +29 ± 2 kJ/mol

reactant: C#C/C(S)=C\N
product: C=CC(=S)C=N
reaction energy: -60 ± 2 kJ/mol

---

reactant: C=COC(=O)Cl.CC1(F)CNC1
product: C=COC(O)(Cl)N1CC(C)(F)C1
reaction energy: -33 ± 4 kJ/mol

---

reactant: CCC(CC)N(C)OC
product: CCC(CC)=NC.CO
reaction energy: -85 ± 3 kJ/mol

reactant: CCC(CC)N(C)OC
product: C=NC(CC)CC.CO
reaction energy: -77 ± 3 kJ/mol

reactant: CCC(CC)N(C)OC
product: C/C=C/CC.CNOC
reaction energy: +87 ± 3 kJ/mol

---

reactant: CSCC(C)(F)C=C=S
product: CS[C@@H]1[C@@H](C=S)[C@@]1(C)F
reaction energy: +19 ± 3 kJ/mol

reactant: CSCC(C)(F)C=C=S
product: CS/C=C(\C)C=C=S.F
reaction energy: +36 ± 3 kJ/mol

reactant: CSCC(C)(F)C=C=S
product: C=C(C=C=S)CSC.F
reaction energy: +45 ± 3 kJ/mol

reactant: CSCC(C)(F)C=C=S
product: C#CS.CS/C=C(\C)F
reaction energy: +170 ± 3 kJ/mol

reactant: CSCC(C)(F)C=C=S
product: CSCC(C)=C=C=S.F
reaction energy: +89 ± 3 kJ/mol

reactant: CSCC(C)(F)C=C=S
product: C#CS.C=C(F)CSC
reaction energy: +173 ± 3 kJ/mol

---

reactant: C=C(/C(Cl)=N/O)C(C)(C)OF
product: C=C(/C(Cl)=N/O)C(C)(F)OC
reaction energy: -294 ± 3 kJ/mol

reactant: C=C(/C(Cl)=N/O)C(C)(C)OF
product: C=C(C#[N+][O-])C(C)(C)OF.Cl
reaction energy: +86 ± 3 kJ/mol

reactant: C=C(/C(Cl)=N/O)C(C)(C)OF
product: C=C(OC(C)(C)F)/C(Cl)=N/O
reaction energy: -332 ± 3 kJ/mol

reactant: C=C(/C(Cl)=N/O)C(C)(C)OF
product: C/C(=C(\Cl)N=O)C(C)(C)OF
reaction energy: +50 ± 3 kJ/mol

---

reactant: CC1(O)NC=C(S)O1
product: C/C(O)=[NH+]/C=C(\[O-])S
reaction energy: +33 ± 2 kJ/mol

reactant: CC1(O)NC=C(S)O1
product: CC(=O)OC(S)C=N
reaction energy: -28 ± 2 kJ/mol

reactant: CC1(O)NC=C(S)O1
product: Cc1ncc(S)o1.O
reaction energy: -14 ± 2 kJ/mol

---

reactant: CO[C@@]1(C)O[C@@H]1N
product: COC(C)(O)C=N
reaction energy: -55 ± 2 kJ/mol